Calculated relative energies of isomers, kcal/mol (electronic energies, gas phase; best shapes found)

| isomer | energy |
|---|---|
| CC(=O)C(=S)C(=N)CCl | 0 |
| C=C1NSC1(Cl)C(C)=O | 21 ± 1 |
| C=C(O)C1(Cl)SNC1=C | 33 ± 1 |
| C=C([NH+]=S)/C(Cl)=C(/C)[O-] | 36 ± 2 |

| isomer | energy |
|---|---|
| CC1=NC(=O)NC1(S)C(C)C | 0 |
| C=C1NC(=O)SC1(N)C(C)C | 2 ± 1 |
| C=C1N=C(O)NC1(S)C(C)C | 13 ± 1 |
| C=C(N=C=O)C(N)(S)C(C)C | 19 ± 1 |
| C=C1N=C([O-])SC1([NH3+])C(C)C | 36 ± 1 |
| C=C(N=C=O)C([NH3+])([S-])C(C)C | 40 ± 1 |

| isomer | energy |
|---|---|
| NS(=O)(=O)Cc1ccccc1 | 0 |
| N=S(=O)(O)Cc1ccccc1 | 25 ± 1 |
| O=S1(=O)CC2=CC=CCC2N1 | 26 ± 1 |
| NS(=O)(O)=Cc1ccccc1 | 46 ± 1 |

| isomer | energy |
|---|---|
| C=NC1=C=C(N(C)OC)[SiH2]C1 | 0 |
| C=N/C(C#CN(C)OC)=C/[SiH3] | 4 ± 1 |
| C=NC1(C#CN(C)OC)C[SiH2]1 | 17 ± 1 |
| C=NC(=C=CN(C)OC)C=[SiH2] | 18 ± 1 |

| isomer | energy |
|---|---|
| C/C=C/N=C(/C)N | 0 |
| CC/C=N\C(C)=N | 4 ± 1 |
| C=C(N)N/C=C/C | 10 ± 1 |
| C/C(N)=N/C1CC1 | 10 ± 1 |
| C=C/C=N/C(C)N | 12 ± 1 |
| C[C@@H]1C=N[C@]1(C)N | 14 ± 1 |

| isomer | energy |
|---|---|
| BN(C)C[SiH3] | 0 |
| C[NH+]1[BH2-]C1[SiH3] | 20 ± 1 |
| [BH3-]/[N+](C)=C/[SiH3] | 29 ± 1 |
| [BH3-][NH+](C)C=[SiH2] | 54 ± 1 |